Partners for O=C=CCC(=O)O: lowest calculated barriers found (electronic energies, gas phase; reactants and products apart; ±0.02 eV)

barrier and reaction energy in eV
acetic acid → CC(=O)OC(=O)CCC(=O)O   0.55   -1.20
dimethylborane → CB(C)OC1=CCC(=O)O1.[H][H]   0.72   -1.34
1,3-butadiene → C=C[C@@H]1CC(=O)[C@@H]1CC(=O)O   0.84   -0.97
imidazole → O=C(O)C/C=C1\O[C@@H]2C=N[C@H]1N2   1.09   0.44
silane → O=CC([SiH3])CC(=O)O   1.22   -1.38
phosphine → O=CC(P)CC(=O)O   1.72   -1.16